Computed reactant, transition state and product (gas phase, no zero-point energy; ±0.02 eV)

CC(=O)C(C[SiH2]O)/C(C)=C\N → C[C@@]1(C=N)[C@H](C[SiH2]O)[C@]1(C)O

Start (Å)
C 2.29 0.04 1.86
C 1.10 0.80 1.33
O 1.03 2.01 1.41
C 0.03 -0.02 0.64
C -1.36 0.61 0.72
Si -2.67 -0.42 -0.12
O -2.60 -2.00 0.36
C 0.52 -0.27 -0.78
C 0.75 -1.69 -1.18
C 0.69 0.73 -1.67
N 0.45 2.08 -1.48
H 2.60 -0.73 1.16
H 2.00 -0.46 2.79
H 3.11 0.72 2.06
H 0.01 -1.00 1.14
H -1.64 0.76 1.77
H -1.36 1.60 0.26
H -2.48 -0.45 -1.58
H -4.00 0.15 0.20
H -3.02 -2.23 1.19
H -0.15 -2.29 -1.05
H 1.52 -2.16 -0.55
H 1.08 -1.77 -2.21
H 0.99 0.47 -2.67
H 0.54 2.42 -0.53
H 0.92 2.68 -2.13

Saddle point (Å), 1.19 eV above the start
C 2.26 -0.12 1.68
C 1.10 0.57 1.03
O 1.16 1.88 1.02
C -0.14 -0.14 0.69
C -1.49 0.54 0.77
Si -2.77 -0.37 -0.22
O -2.85 -1.97 0.20
C 0.62 -0.19 -0.63
C 1.14 -1.53 -1.08
C 0.63 0.88 -1.53
N 0.27 2.11 -1.21
H 2.22 -1.19 1.55
H 2.23 0.10 2.75
H 3.20 0.27 1.28
H -0.16 -1.14 1.12
H -1.80 0.60 1.81
H -1.43 1.56 0.39
H -2.42 -0.38 -1.65
H -4.09 0.28 -0.03
H -3.30 -2.19 1.02
H 0.33 -2.26 -1.17
H 1.88 -1.95 -0.39
H 1.64 -1.45 -2.05
H 1.03 0.67 -2.52
H 0.65 2.22 0.08
H 0.46 2.77 -1.95

Product (Å), 0.77 eV from the start
C 2.33 -0.12 1.59
C 1.19 0.49 0.84
O 1.21 1.87 0.98
C -0.13 -0.22 0.74
C -1.45 0.49 0.87
Si -2.78 -0.34 -0.14
O -2.98 -1.92 0.28
C 0.76 -0.11 -0.52
C 1.41 -1.37 -1.03
C 0.37 0.82 -1.60
N -0.01 2.02 -1.41
H 2.27 -1.20 1.62
H 2.31 0.26 2.61
H 3.28 0.18 1.14
H -0.12 -1.23 1.13
H -1.75 0.50 1.92
H -1.37 1.53 0.55
H -2.39 -0.38 -1.56
H -4.06 0.39 0.01
H -3.42 -2.11 1.10
H 0.76 -1.86 -1.76
H 1.60 -2.08 -0.23
H 2.36 -1.16 -1.52
H 0.44 0.40 -2.60
H 0.72 2.27 0.24
H -0.21 2.49 -2.29

Bond lengths, start to saddle to product (Å; atoms in order): N11–H25 1.01, 1.35, 1.82; C2–C8 2.44, 1.89, 1.54; O3–H25 2.04, 1.12, 0.97


CC#CC1=C(C)C1C=O → CC#CC1=CC1C.[C-]#[O+] (loss of carbon monoxide)

Start (Å)
C 1.89 2.15 -2.53
C 1.12 1.35 -1.59
C 0.47 0.68 -0.82
C -0.29 -0.04 0.11
C -0.87 -1.11 0.55
C -1.26 -2.52 0.44
C -1.07 0.13 1.40
C -0.31 0.24 2.66
O -0.69 0.83 3.65
H 2.92 1.80 -2.57
H 1.90 3.19 -2.21
H 1.47 2.10 -3.53
H -0.80 -2.99 -0.42
H -2.35 -2.60 0.35
H -0.97 -3.07 1.34
H -2.02 0.65 1.40
H 0.68 -0.26 2.64

Saddle point (Å), 2.26 eV above the start
C 1.66 2.12 -2.74
C 0.96 1.41 -1.68
C 0.38 0.81 -0.80
C -0.31 0.13 0.20
C -0.47 -1.03 0.91
C -1.02 -2.39 0.67
C -1.02 0.34 1.43
C -0.24 0.20 2.78
O -0.54 0.42 3.89
H 2.68 1.75 -2.84
H 1.69 3.18 -2.53
H 1.15 1.97 -3.70
H -0.34 -2.96 0.04
H -1.98 -2.32 0.17
H -1.15 -2.92 1.61
H -2.02 0.75 1.49
H 0.38 -0.95 1.95

Product (Å), 0.33 eV from the start
C 1.35 2.08 -2.88
C 0.72 1.39 -1.76
C 0.19 0.82 -0.84
C -0.40 0.14 0.23
C -0.35 -1.10 1.08
C -0.76 -2.45 0.53
C -1.31 0.04 1.16
C 0.61 0.76 4.01
O -0.46 1.09 4.20
H 2.37 1.73 -3.03
H 1.38 3.16 -2.69
H 0.79 1.92 -3.80
H 0.09 -2.96 0.07
H -1.53 -2.32 -0.23
H -1.15 -3.09 1.32
H -2.17 0.46 1.64
H 0.44 -1.15 1.84

Changing bonds at start, saddle and product (Å; atoms numbered as listed): C7–C8 1.48, 1.57, 3.52; C8–H17 1.11, 1.55, 2.90; C5–H17 2.74, 1.34, 1.09